Easiest reactions found, calculated (electronic energies, gas phase; closed-shell steps only; ±0.6 kcal/mol)

Reactant: CC/C(N)=C(/C)NC#N
Product: [C-]#[N+]C(N)(CC)C(C)=N
Barrier: 60.8 kcal/mol
Reaction energy: +9.1 kcal/mol